[1,3] hydrogen shift: 9 computed examples (gas phase, no zero-point energy; closed-shell steps only; ±0.6 kcal/mol)

(barrier, reaction energy; kcal/mol)
COC(=N)CS(C)(=O)=O>>COC(=N)C=S(C)(=O)O  60  41
COC(=N)CC(N)=O>>COC(=N)CC(=N)O  46  12
COC(=N)CCCO>>CO/C(N)=C\CCO  72  14
C[C@@H](O)C[C@@](C)(N)C=N>>C[C@@H](O)C[C@@](C)([NH3+])[C-]=N  64  61
COC(=N)CP(C)C>>CO/C(N)=C/P(C)C  66  7
CCC(=N)OC>>C/C=C(/N)OC  89  15
CC(=[NH2+])NCN>>C/C(N)=N/C[NH3+]  34  16
CC/C=[NH+]\C(C)=O>>CC/C=N\C(C)=[OH+]  40  5
C=CC(C)(CSC)C(C)=S>>C=CC(C)(CSC)C(=C)S  59  5